Isomers, calculated energies in kcal/mol (gas phase, electronic energies; best shapes found; ±0.8 kcal/mol)

CP(C)[C@H]1C(=O)NC(=O)C[C@H]1F < CP(C)[C@H]1C(=O)NC(=O)[C@H]1CF < CP(C)C(CCF)C(=O)N=C=O < CP(C)[C@H]1C(=O)N=C(O)[C@H]1CF < CP(C)C1=C(O)NC(=O)C1CF < CP(C)C(=C=O)C(CF)C(N)=O < CP(C)/C=C(\O)NC(=O)/C=C/F
0.0, 2.0, 19.2, 19.8, 24.3, 28.9, 38.2